Isomers, calculated energies in kcal/mol (gas phase, electronic energies; best shapes found; machine-learned potential)

isomer,energy
C=C1CCCC(C)=C1O,0.0
CC1=CCCC(C)=C1O,0.8 ± 0.4
C[C@@]12CCC[C@]1(C)C2=O,16.9 ± 0.4

isomer,energy
COCC/N=C/SC,0.0
CO/C=C/C(N)SC,1.5 ± 0.6
CO/C=C\C(N)SC,1.9 ± 0.6
COC/C=N/CSC,6.2 ± 0.6
CO[C@@H]1CN[C@H]1SC,13.2 ± 0.6
COC[C@@H]1N[C@H]1SC,15.0 ± 0.6
COC[CH-]/[NH+]=C/SC,32.9 ± 0.6

isomer,energy
N=C(CCO)c1ccc(Cl)cc1,0.0
N=C(CO)Cc1ccc(Cl)cc1,2.8 ± 0.8
OC[C@@H]1N[C@H]1c1ccc(Cl)cc1,19.7 ± 0.8

isomer,energy
COC(=O)C/N=C/O,0.0
COC(=O)C(N)C=O,2.1 ± 0.6
COC(=O)[C@@H]1N[C@H]1O,15.6 ± 0.6
CO/C([O-])=C/[NH+]=C/O,31.4 ± 0.6
CO/C(O)=C1\NC1O,58.3 ± 0.6